Lowest calculated barriers found (electronic energies, gas phase; closed-shell steps only)

**PNB1CC12CCCC2**

| product | barrier (kJ/mol) | reaction energy (kJ/mol) |
|---|---|---|
| PNBCC1=CCCC1 | 131 ± 3 | -79 ± 3 |
| P/N=B/CC1CCCC1 | 238 ± 3 | -80 ± 3 |
| PN=BCC1CCCC1 | 240 ± 3 | -80 ± 3 |
| CB(NP)[C@]12CC[C@H]1C2 | 288 ± 9 | -11 ± 3 |


**C/C=C1/COC(N)C1**

| product | barrier (kJ/mol) | reaction energy (kJ/mol) |
|---|---|---|
| C/C=C(/CO)CC=N | 233 ± 2 | +45 ± 2 |
| C=C(CC=O)C(C)N | 240 ± 2 | +17 ± 2 |
| C=C(CC)COC=N | 254 ± 2 | +30 ± 2 |
| C=C(CC)CC(N)=O | 308 ± 2 | -81 ± 2 |
| C/C=C(\C)COC=N | 403 ± 2 | +26 ± 2 |